Isomers by computed energy, kcal/mol (gas phase, no zero-point energy; best shapes found)

| isomer | energy |
|---|---|
| N#CC(=S)C1=CC=C1 | 0.0 |
| C=C1C=C1C(=S)C#N | 0.8 ± 2.1 |
| N#CC(=S)C1=C2CC21 | 21.7 ± 2.1 |
| N#C/C(S)=C1/C2=CC21 | 26.4 ± 2.1 |
| N#CC(S)=C1C2=C1C2 | 45.5 ± 2.1 |
| N=C1S/C1=C1\C2=CC21 | 53.1 ± 2.1 |

| isomer | energy |
|---|---|
| O=C([BH2-][N+]1=CC=NC1O)OCS | 0.0 |
| O=C([BH2-][N+]1=CC[N+]([O-])=C1)OCS | 47.0 ± 0.8 |
| O=C([BH2-][N+]1=CCN2OC21)OCS | 53.1 ± 0.8 |

| isomer | energy |
|---|---|
| CC(F)(F)CC(N)=O | 0.0 |
| CC(=N)OC(C)(F)F | 17.1 ± 0.6 |
| C=C(N)OC(C)(F)F | 27.6 ± 0.6 |

| isomer | energy |
|---|---|
| O=C(Cl)C(=O)CO | 0.0 |
| O=C(O)C1(Cl)CO1 | 9.8 ± 0.5 |
| O=C(Cl)C1(O)CO1 | 15.4 ± 0.5 |
| O=C1COC1(O)Cl | 17.4 ± 0.5 |
| O[C@]12OC[C@@]1(Cl)O2 | 46.0 ± 0.5 |